Calculated relative energies of isomers, kcal/mol (gas phase, no zero-point energy; best shapes found; ±0.6 kcal/mol)

isomer,energy
C=C1CSCC1(C)C(=N)N,0
C[C@@H]1CN=C(N)[C@]1(C)C=S,2
C[C@@H]1CNC(=N)[C@]1(C)C=S,3
C=C(C)C(C)(C=S)C(=N)N,18
CC1(C)N=C(N)C1(C)C=S,18

isomer,energy
CBC=C=N,0
BC(C)C#N,1
BNC#CC,4
BC(C)=C=N,12
BC(=C)C=N,16
CC1BC1=N,44

isomer,energy
C=C(S)CC(=O)OC,0
COC(=S)CC(C)=O,2
C=C(O)CC(=S)OC,12
C=C(C)OC(=S)OC,15
C=C1CC(S)(OC)O1,32

isomer,energy
C/N=C1/COC/C1=C(/C)Cl,0
COCC1=NC/C1=C(/C)Cl,18
C=N/C(=C\C(=C)Cl)COC,21
C=NC(=C=C(C)Cl)COC,32
C=NC(Cl)(C#CC)COC,33

isomer,energy
C=N/N=C(\N)Cl,0
C=[NH+][N-]C(=N)Cl,14
NC1(Cl)CN=N1,20

isomer,energy
CP1C=NC(O)C1,0
CP1CC(=O)C1N,1
CP1C=COC1N,5
CP(C=N)CC=O,10
CP(C=N)/C=C\O,19